Calculated start, saddle point and product (gas phase, electronic energies; ±2 kJ/mol)

CC1CNCON1S → CC(CNCO)N=S

Start (Å)
C 1.48 0.99 -1.23
C 0.78 0.30 -0.08
C -0.41 1.08 0.47
N -1.07 0.37 1.56
C -1.34 -0.99 1.17
O -0.19 -1.70 0.70
N 0.39 -1.08 -0.45
S -0.67 -1.18 -1.82
H 1.93 1.91 -0.86
H 0.78 1.24 -2.03
H 2.26 0.36 -1.64
H 1.49 0.14 0.74
H -1.13 1.25 -0.33
H -0.08 2.06 0.83
H -0.48 0.37 2.37
H -2.09 -0.99 0.38
H -1.69 -1.56 2.02
H -0.05 -2.22 -2.37

Saddle point (Å), 168 kJ/mol above the start
C 1.52 1.19 -1.18
C 0.85 0.37 -0.10
C -0.41 1.01 0.45
N -1.03 0.16 1.46
C -1.39 -1.08 0.91
O -0.24 -1.84 0.34
N 0.66 -0.99 -0.65
S -0.39 -1.19 -2.06
H 1.83 2.15 -0.77
H 0.82 1.36 -2.00
H 2.39 0.68 -1.57
H 1.55 0.22 0.73
H -1.13 1.17 -0.35
H -0.16 1.97 0.90
H -0.44 0.05 2.27
H -2.09 -0.94 0.09
H -1.78 -1.77 1.66
H -0.66 -2.19 -0.71

Product (Å), -50 kJ/mol from the start
C 1.40 1.42 -1.31
C 0.81 0.30 -0.48
C -0.43 0.81 0.32
N -0.88 0.08 1.47
C -1.44 -1.23 1.29
O -0.52 -2.28 1.09
N 0.39 -0.90 -1.20
S 0.26 -0.90 -2.77
H 1.81 2.18 -0.65
H 0.64 1.89 -1.94
H 2.19 1.06 -1.96
H 1.54 -0.07 0.25
H -1.25 0.90 -0.39
H -0.17 1.82 0.64
H -0.19 0.07 2.21
H -2.15 -1.17 0.46
H -1.99 -1.50 2.19
H -0.13 -2.14 0.21

Changing bonds at start, saddle and product (Å; atoms numbered as listed): O6–N7 1.43, 1.59, 2.83; S8–H18 1.34, 1.70, 3.25; O6–H18 3.12, 1.18, 0.97


O/C=C(\O)NC1CO1 → O/C=C(O)/N=C/CO

Start (Å)
O -0.89 1.46 2.89
C -0.01 0.72 2.16
C -0.02 0.70 0.83
O -0.91 1.50 0.16
N 0.87 -0.10 0.07
C 0.21 -1.09 -0.69
C 0.59 -1.35 -2.07
O -0.63 -0.64 -1.80
H -1.47 1.91 2.27
H 0.70 0.16 2.74
H -1.08 1.10 -0.71
H 1.48 0.47 -0.50
H -0.26 -1.85 -0.10
H 1.38 -0.76 -2.52
H 0.45 -2.34 -2.49

Saddle point (Å), 154 kJ/mol above the start
O -0.80 1.09 3.04
C -0.11 0.52 2.03
C -0.28 0.86 0.75
O -1.09 1.91 0.40
N 0.38 0.22 -0.31
C 0.33 -1.04 -0.60
C 0.92 -1.46 -1.92
O 0.34 -0.55 -2.75
H -1.40 1.74 2.67
H 0.62 -0.21 2.33
H -1.62 1.67 -0.37
H 0.72 0.77 -1.11
H -0.25 -1.67 0.06
H 2.03 -1.44 -1.86
H 0.63 -2.51 -2.09

Product (Å), -59 kJ/mol from the start
O -0.74 0.99 3.14
C -0.20 0.43 2.03
C -0.57 0.78 0.79
O -1.52 1.76 0.64
N -0.01 0.32 -0.40
C 0.33 -0.90 -0.52
C 1.01 -1.35 -1.77
O 1.16 -0.32 -2.71
H -1.43 1.61 2.86
H 0.58 -0.28 2.22
H -1.59 1.95 -0.30
H 0.84 0.48 -2.28
H 0.15 -1.63 0.26
H 1.99 -1.77 -1.50
H 0.43 -2.17 -2.21

Changing bonds at start, saddle and product (Å; atoms numbered as listed): N5–H12 1.01, 1.03, 2.06; C6–O8 1.46, 2.20, 2.41; O8–H12 2.71, 2.14, 0.97